Computed reactant, transition state and product (gas phase, electronic energies; ±0.03 eV)

C=C(CS)OC(CC)CN → C/C=C/CN.CC(=O)CS

25
reactant, positions in Å
C 0.98 -2.14 -1.85
C 0.83 -1.51 -0.69
C 0.53 -2.24 0.60
S -1.28 -2.43 0.81
O 1.05 -0.16 -0.62
C 0.09 0.64 0.10
C -1.15 0.85 -0.75
C -2.30 1.47 0.03
C 0.83 1.91 0.44
N 1.95 1.61 1.32
H 1.19 -1.58 -2.75
H 0.90 -3.21 -1.90
H 0.97 -3.23 0.55
H 0.94 -1.69 1.44
H -1.22 -2.95 2.05
H -0.17 0.13 1.04
H -1.46 -0.12 -1.13
H -0.88 1.46 -1.61
H -3.19 1.53 -0.59
H -2.54 0.87 0.91
H -2.06 2.48 0.37
H 0.15 2.58 0.97
H 1.12 2.40 -0.50
H 2.61 1.02 0.82
H 2.45 2.45 1.57

25
transition state, 1.88 eV above the reactant
C 0.26 -1.38 -1.52
C 0.81 -1.40 -0.24
C 0.51 -2.55 0.70
S -1.24 -2.48 1.23
O 1.40 -0.38 0.23
C 0.01 1.24 0.33
C -0.98 0.93 -0.62
C -2.40 0.66 -0.15
C 1.10 2.22 0.05
N 2.13 2.17 1.07
H 0.73 -0.74 -2.26
H -0.30 -2.23 -1.89
H 0.69 -3.51 0.21
H 1.15 -2.45 1.58
H -1.15 -3.40 2.19
H -0.15 0.99 1.37
H -0.59 -0.20 -1.06
H -0.91 1.52 -1.54
H -2.95 0.08 -0.89
H -2.39 0.09 0.78
H -2.93 1.59 0.03
H 0.64 3.22 0.06
H 1.46 2.05 -0.97
H 2.56 1.26 1.05
H 2.84 2.86 0.89

25
product, -0.12 eV relative to the reactant
C 0.06 -2.08 -1.66
C 0.97 -1.49 -0.63
C 0.72 -1.79 0.84
S -1.00 -2.07 1.35
O 1.92 -0.80 -0.93
C -0.33 1.67 0.69
C -1.07 1.54 -0.41
C -2.45 0.96 -0.44
C 1.03 2.31 0.72
N 2.03 1.38 1.26
H 0.49 -1.94 -2.65
H -0.10 -3.14 -1.47
H 1.32 -2.65 1.12
H 1.08 -0.94 1.43
H -1.09 -3.34 0.95
H -0.71 1.31 1.64
H -0.91 -1.60 -1.60
H -0.66 1.90 -1.36
H -2.51 0.13 -1.14
H -2.74 0.61 0.54
H -3.17 1.71 -0.78
H 0.99 3.17 1.39
H 1.27 2.68 -0.28
H 2.30 0.72 0.54
H 2.86 1.89 1.52

Changing bonds at start, saddle and product (Å; atoms numbered as listed): O5–C6 1.44, 2.13, 3.71; C7–H17 1.09, 1.28, 3.36; C1–H17 3.24, 1.52, 1.09


CO[C@@]1(C)CCO[C@@H](C)[C@@H]1F → C=C1CCO[C@@H](C)[C@@H]1F.CO (loss of methanol)

26
reactant, positions in Å
C -0.13 -2.66 -1.08
O -0.80 -1.86 -0.12
C -0.71 -0.45 -0.33
C -1.32 -0.04 -1.67
C -1.52 0.16 0.82
C -0.68 0.28 2.07
O 0.43 1.16 1.89
C 0.86 1.34 0.54
C 2.27 1.86 0.59
C 0.75 0.02 -0.20
F 1.34 0.15 -1.45
H -0.11 -3.67 -0.67
H -0.67 -2.68 -2.03
H 0.89 -2.32 -1.26
H -0.80 -0.49 -2.51
H -2.37 -0.33 -1.69
H -1.25 1.04 -1.79
H -1.89 1.14 0.53
H -2.38 -0.48 1.00
H -1.26 0.69 2.89
H -0.32 -0.71 2.36
H 0.21 2.07 0.04
H 2.93 1.11 1.04
H 2.30 2.75 1.21
H 2.63 2.10 -0.41
H 1.31 -0.74 0.35

26
transition state, 2.96 eV above the reactant
C 0.35 -2.73 -0.74
O -0.83 -2.05 -0.38
C -0.86 -0.07 -0.50
C -1.58 -0.16 -1.72
C -1.59 0.18 0.80
C -0.62 0.16 1.96
O 0.41 1.15 1.81
C 0.73 1.52 0.48
C 2.14 2.06 0.49
C 0.59 0.30 -0.43
F 1.09 0.58 -1.69
H 0.13 -3.78 -0.93
H 0.81 -2.30 -1.64
H 1.08 -2.68 0.08
H -1.41 -1.45 -1.39
H -2.63 0.09 -1.68
H -1.05 0.09 -2.63
H -2.07 1.15 0.72
H -2.36 -0.57 0.93
H -1.13 0.39 2.89
H -0.17 -0.83 2.04
H 0.04 2.29 0.13
H 2.84 1.29 0.80
H 2.20 2.89 1.20
H 2.42 2.42 -0.50
H 1.20 -0.51 -0.01

26
product, +0.65 eV relative to the reactant
C 0.70 -3.35 -0.55
O -0.31 -2.65 0.16
C -1.04 0.28 -0.64
C -1.62 -0.13 -1.77
C -1.77 0.52 0.65
C -0.80 0.45 1.82
O 0.24 1.43 1.71
C 0.64 1.78 0.39
C 2.09 2.21 0.45
C 0.42 0.60 -0.55
F 0.95 0.88 -1.80
H 0.27 -4.11 -1.21
H 1.33 -2.68 -1.13
H 1.32 -3.85 0.19
H -0.81 -2.12 -0.47
H -2.68 -0.33 -1.81
H -1.05 -0.23 -2.69
H -2.23 1.51 0.63
H -2.57 -0.21 0.79
H -1.30 0.66 2.76
H -0.37 -0.55 1.87
H 0.02 2.61 0.03
H 2.71 1.37 0.77
H 2.20 3.01 1.18
H 2.43 2.56 -0.52
H 0.97 -0.26 -0.15

Bond lengths, start to saddle to product (Å; atoms in order): O2–C3 1.43, 1.98, 3.13; C4–H15 1.09, 1.35, 2.52; O2–H15 2.75, 1.30, 0.96


C/N=C(/CC[SiH3])C(C)=C=S → C=N/C(CC[SiH3])=C(/C)C=S ([1,5] hydrogen shift)

23
reactant, positions in Å
C 2.02 2.24 -1.10
N 1.77 1.18 -0.14
C 0.61 0.69 0.00
C 0.42 -0.41 1.02
C 0.07 -1.75 0.36
Si -0.26 -3.12 1.59
C -0.63 1.05 -0.76
C -1.95 1.17 -0.03
C -0.58 1.17 -2.07
S -0.54 1.28 -3.62
H 2.79 2.89 -0.69
H 1.13 2.84 -1.33
H 2.40 1.82 -2.02
H -0.37 -0.13 1.72
H 1.35 -0.49 1.58
H 0.89 -2.05 -0.30
H -0.81 -1.64 -0.28
H -0.55 -4.39 0.90
H -1.42 -2.76 2.43
H 0.91 -3.31 2.47
H -2.72 1.54 -0.70
H -1.85 1.86 0.81
H -2.27 0.20 0.36

23
transition state, 0.89 eV above the reactant
C 2.03 1.59 -1.48
N 1.80 1.01 -0.28
C 0.56 0.65 -0.04
C 0.31 -0.25 1.13
C 0.25 -1.72 0.68
Si -0.10 -2.89 2.11
C -0.52 1.16 -0.83
C -1.95 0.88 -0.47
C -0.27 2.06 -1.84
S -1.00 2.78 -3.09
H 2.84 2.31 -1.54
H 0.94 2.40 -1.68
H 1.89 0.98 -2.37
H -0.62 0.03 1.63
H 1.13 -0.11 1.83
H 1.20 -1.99 0.22
H -0.52 -1.85 -0.08
H -0.15 -4.28 1.63
H -1.39 -2.54 2.73
H 0.96 -2.76 3.13
H -2.59 1.10 -1.33
H -2.28 1.49 0.37
H -2.09 -0.17 -0.20

23
product, -0.16 eV relative to the reactant
C 2.27 0.80 -1.30
N 1.71 1.14 -0.22
C 0.36 0.83 -0.01
C 0.18 -0.18 1.08
C 0.36 -1.61 0.56
Si 0.20 -2.90 1.92
C -0.66 1.41 -0.71
C -2.09 1.04 -0.47
C -0.37 2.46 -1.66
S -1.45 3.22 -2.61
H 3.32 1.05 -1.45
H 0.67 2.79 -1.70
H 1.75 0.25 -2.09
H -0.80 -0.07 1.54
H 0.93 0.03 1.85
H 1.35 -1.72 0.10
H -0.37 -1.82 -0.22
H 0.41 -4.26 1.38
H -1.15 -2.82 2.51
H 1.20 -2.63 2.97
H -2.62 1.03 -1.42
H -2.59 1.79 0.15
H -2.19 0.07 -0.00

Changing bonds at start, saddle and product (Å; atoms numbered as listed): C1–H12 1.09, 1.37, 2.60; C9–H12 2.50, 1.27, 1.08